Calculated reactions, lowest barriers found (gas phase, electronic energies; reactants and products apart; closed-shell steps only)

reactant: C=C1C=CCC(C(C)=O)=N1
product: CC(=O)c1cccc(C)n1
reaction energy: -27.6 ± 0.7 kcal/mol
barrier: 60.0 ± 0.7 kcal/mol

reactant: C=C1C=CCC(C(C)=O)=N1
product: C=C1C=C[C@@H]2[C@@H](C(C)=O)N12
reaction energy: 26.6 ± 0.7 kcal/mol
barrier: 65.8 ± 2.2 kcal/mol

reactant: CC1(Br)CN=NCO1
product: Br.CC1=CN=NCO1
reaction energy: 14.3 ± 0.6 kcal/mol
barrier: 29.1 ± 0.6 kcal/mol

reactant: CC1(Br)CN=NCO1
product: Br.C=C1CN=NCO1
reaction energy: 23.9 ± 0.6 kcal/mol
barrier: 33.1 ± 0.6 kcal/mol

reactant: CC1(Br)CN=NCO1
product: C=C(C)Br.C=O.N#N
reaction energy: -22.2 ± 0.6 kcal/mol
barrier: 42.7 ± 0.7 kcal/mol

reactant: CC1(Br)CN=NCO1
product: CC1(Br)C=[NH+][N-]CO1
reaction energy: 9.7 ± 0.6 kcal/mol
barrier: 59.4 ± 0.6 kcal/mol

reactant: CC1(Br)CN=NCO1
product: CC1(Br)C=NN=CO1.[H][H]
reaction energy: 22.4 ± 0.6 kcal/mol
barrier: 59.6 ± 0.6 kcal/mol

reactant: CC1(Br)CN=NCO1
product: C/C(Br)=C/N=N\CO
reaction energy: 18.9 ± 0.6 kcal/mol
barrier: 76.0 ± 0.6 kcal/mol

reactant: BCOC#CBr.N=C1COO1
product: BCOC1=C(Br)OOCC1=N
reaction energy: -62.6 ± 0.8 kcal/mol
barrier: 47.7 ± 0.8 kcal/mol

reactant: C#CC[C@@H](C)[C@@H]1C[C@H]1C
product: C#CCC(C)C/C=C/C
reaction energy: -6.1 ± 0.4 kcal/mol
barrier: 72.7 ± 2.0 kcal/mol

reactant: COC(F)CS(C)(=O)=O
product: CO/C=C/S(C)(=O)=O.F
reaction energy: 17.7 ± 0.6 kcal/mol
barrier: 53.4 ± 0.6 kcal/mol

reactant: COC(F)CS(C)(=O)=O
product: COC(F)C=S(C)(=O)O
reaction energy: 45.7 ± 0.6 kcal/mol
barrier: 62.6 ± 0.6 kcal/mol

reactant: COC(F)CS(C)(=O)=O
product: C=S(=O)(O)CC(F)OC
reaction energy: 48.9 ± 0.6 kcal/mol
barrier: 64.9 ± 0.6 kcal/mol

reactant: COC(F)CS(C)(=O)=O
product: CO.CS(=O)(=O)/C=C/F
reaction energy: 29.7 ± 0.6 kcal/mol
barrier: 68.4 ± 0.6 kcal/mol

reactant: COC(F)CS(C)(=O)=O
product: CS1(=O)(O)COC(F)C1
reaction energy: 49.4 ± 0.6 kcal/mol
barrier: 89.2 ± 0.6 kcal/mol

reactant: C=C[C@@H](C)C[C@@H](C)Br
product: C/C=C/C.C=C(C)Br
reaction energy: 23.2 ± 0.6 kcal/mol
barrier: 59.4 ± 0.6 kcal/mol

reactant: CC#CCC(=O)O/N=C/OC(C)=O
product: CC#CCC(=O)O.CC(=O)OC#N
reaction energy: -21.1 ± 0.9 kcal/mol
barrier: 44.9 ± 0.9 kcal/mol

reactant: CC#CCC(=O)O/N=C/OC(C)=O
product: CC(=O)OC1NOC(=O)C=C=C1C
reaction energy: 5.5 ± 0.9 kcal/mol
barrier: 47.7 ± 0.9 kcal/mol

reactant: CC#CCC(=O)O/N=C/OC(C)=O
product: CC(=O)O/C=N/Oc1ccc(C)o1
reaction energy: -14.3 ± 0.9 kcal/mol
barrier: 71.8 ± 0.9 kcal/mol

reactant: CCC1=CCCCOC1O
product: CC/C(C=O)=C/CCCO
reaction energy: 2.4 ± 0.4 kcal/mol
barrier: 44.8 ± 0.4 kcal/mol

reactant: CCC1=CCCCOC1O
product: CC/C(=C\O)CCCC=O
reaction energy: 2.4 ± 0.4 kcal/mol
barrier: 54.0 ± 0.4 kcal/mol

reactant: CCC1=CCCCOC1O
product: CC[C@@]12CCCCO[C@@H]1O2
reaction energy: 7.2 ± 0.4 kcal/mol
barrier: 66.1 ± 0.5 kcal/mol

reactant: CCC1=CCCCOC1O
product: CC/C=C/CCCOC=O
reaction energy: -7.1 ± 0.4 kcal/mol
barrier: 85.8 ± 0.4 kcal/mol

reactant: CCC1=CCCCOC1O
product: CCC/C=C(/CC)C(=O)O
reaction energy: -22.5 ± 0.4 kcal/mol
barrier: 87.7 ± 2.0 kcal/mol

reactant: C=CCC(C)F
product: C=C/C=C/C.F
reaction energy: 10.8 ± 0.4 kcal/mol
barrier: 58.5 ± 0.4 kcal/mol

reactant: C=CCC(C)F
product: C=C/C=C\C.F
reaction energy: 11.9 ± 0.4 kcal/mol
barrier: 59.3 ± 0.4 kcal/mol

reactant: C=CCC(C)F
product: C=CCC=C.F
reaction energy: 17.4 ± 0.4 kcal/mol
barrier: 60.0 ± 0.4 kcal/mol

reactant: C=CCC(C)F
product: C=CC.C=CF
reaction energy: 27.8 ± 0.4 kcal/mol
barrier: 63.7 ± 0.4 kcal/mol

reactant: C=CCC(C)F
product: C[C@@H]1C[C@H]1CF
reaction energy: 8.1 ± 0.4 kcal/mol
barrier: 79.1 ± 0.5 kcal/mol

reactant: C=CCC(C)F
product: C[C@H]1C[C@@H](F)C1
reaction energy: 3.0 ± 0.4 kcal/mol
barrier: 99.7 ± 0.4 kcal/mol

reactant: C=CCC(C)F
product: C[C@H]1C[C@H](F)C1
reaction energy: 4.0 ± 0.4 kcal/mol
barrier: 100.4 ± 0.4 kcal/mol

reactant: C=CCC(C)F
product: FC1CCCC1
reaction energy: -14.8 ± 0.4 kcal/mol
barrier: 105.0 ± 0.5 kcal/mol

reactant: CSC1=C(O)NNCC1
product: C=C(SC)C(=N)O.C=N
reaction energy: 9.3 ± 0.7 kcal/mol
barrier: 44.0 ± 0.7 kcal/mol

reactant: CSC1=C(O)NNCC1
product: C.O=C1NNCCC1=S
reaction energy: 7.2 ± 0.6 kcal/mol
barrier: 55.8 ± 0.6 kcal/mol

reactant: CSC1=C(O)NNCC1
product: CSC1=C(O)[N-][NH2+]CC1
reaction energy: 25.6 ± 0.6 kcal/mol
barrier: 59.0 ± 0.6 kcal/mol

reactant: CSC1=C(O)NNCC1
product: CS/C(=C/CN)C(=N)O
reaction energy: -12.9 ± 0.7 kcal/mol
barrier: 59.1 ± 2.1 kcal/mol

reactant: CSC1=C(O)NNCC1
product: CSC1=C([OH2+])[N-]NCC1
reaction energy: 61.4 ± 0.6 kcal/mol
barrier: 73.0 ± 0.6 kcal/mol

reactant: CC1(O)[SiH2]S1.O=C(F)C1=CON1
product: C[C@@]1(O)S[Si@@H]1F.O=CC1=CON1
reaction energy: -34.9 ± 0.8 kcal/mol
barrier: 27.1 ± 0.9 kcal/mol

reactant: CC1(O)[SiH2]S1.O=C(F)C1=CON1
product: C[C@@]1(O[C@](O)(F)C2=CON2)[SiH2]S1
reaction energy: -0.6 ± 0.8 kcal/mol
barrier: 40.0 ± 0.8 kcal/mol

reactant: CC(=O)O/N=C/CF
product: C=C=O.[O-]/[NH+]=C/CF
reaction energy: 45.3 ± 0.6 kcal/mol
barrier: 55.5 ± 0.6 kcal/mol